Computed reactions, easiest found (gas phase, electronic energies; products apart; closed-shell steps only)

From COP(CBr)C(C)OCPC

| product | reaction energy (kJ/mol) | barrier (kJ/mol) |
|---|---|---|
| C=P(Br)(OC)C(C)OCPC | +22 ± 3 | 202 ± 9 |
| C=PC.COP(CBr)C(C)O | +59 ± 3 | 238 ± 3 |
| CC=P(CBr)(OC)OCPC | +1 ± 3 | 276 ± 3 |

From C=C(C)C#CS[SiH](C)CC

| product | reaction energy (kJ/mol) | barrier (kJ/mol) |
|---|---|---|
| C=C(C)C(=C=S)[SiH](C)CC | -14 ± 3 | 134 ± 3 |
| CC[Si]1(C)SC1=C=C(C)C | -17 ± 3 | 204 ± 3 |

From C=C1C(Cl)=NCCC1(C)S

| product | reaction energy (kJ/mol) | barrier (kJ/mol) |
|---|---|---|
| C[C@]12CCN=C(Cl)[C@@]1(C)S2 | -21 ± 3 | 211 ± 3 |
| CC1=C(Cl)N=CCC1(C)S | -3 ± 3 | 274 ± 3 |
| C=C/C(Cl)=N\CCC(C)=S | +78 ± 3 | 409 ± 9 |

From CCC(C)(CO)C(C)C

| product | reaction energy (kJ/mol) | barrier (kJ/mol) |
|---|---|---|
| C=O.CCC(C)C(C)C | +75 ± 2 | 381 ± 2 |
| C=C(CO)C(C)C.CC | +87 ± 2 | 460 ± 2 |